Retro-[4+2] cycloaddition: 6 computed examples (electronic energies, gas phase; products apart; closed-shell steps only; from a machine-learned potential, ±0.6 kcal/mol)

barrier, reaction energy in kcal/mol
- COC1C=NOC=N1 → C#N.CO/C=N/C=O: 26, -26
- N=C[C@H]1OC=C=C[C@@]1(O)Cl → C#C/C=C(/O)Cl.N=CC=O: 37, +2
- C=NOC1(C)C=C=C(F)N=C1 → C#N.C=NO/C(C)=C\C#CF: 38, +10
- CC1=NC(N)C=CN1 → CC#N.N=C/C=C\N: 47, +16
- CCCC1=C(Cl)OC=CO1 → C#C.CCCC(=O)C(=O)Cl: 60, +14
- O=C1CC(F)C=NO1 → C=C=O.O=N/C=C/F: 78, +60